Computed barriers and reaction energies (electronic energies, gas phase; products apart)

C=C/C=[N:1]/[C:2](=O)[OH:3]>>C=CC=[NH:1].O=[C:2]=[O:3]
broken N1–C2, O3–H4; formed N1–H4
barrier 157 ± 2 kJ/mol; reaction energy -22 ± 2 kJ/mol

O=C(O)/[N:2]=C/C=[CH2:1]>>O=C(O)[N:2]1C=C[CH2:1]1
formed C1–N2
barrier 196 ± 2 kJ/mol; reaction energy +58 ± 2 kJ/mol

C=[CH:1]/C=[N:2]/C(=O)O>>C=[C:1]=C[NH:2]C(=O)O
broken C1–H3; formed N2–H3
barrier 308 ± 2 kJ/mol; reaction energy +40 ± 2 kJ/mol

C=C(C)/[N:2]=C/C=[CH:1]/C[CH:3]=[CH2:4]>>C=C(C)[N:2]1C=C[C@@H:1]2C[C@@H:3]2[CH2:4]1
formed C1–C3, N2–C4
barrier 202 ± 3 kJ/mol; reaction energy -25 ± 3 kJ/mol

C=CC/[CH:1]=C/C=N/C(C)=[CH2:2]>>C=CC[CH:1]1C=CN=C(C)[CH2:2]1
formed C1–C2
barrier 210 ± 9 kJ/mol; reaction energy -77 ± 3 kJ/mol

C=C[CH2:3]/[CH:1]=[CH:2]/C=N/C(=C)C>>C=C[C@@H:3]1[CH2:1][C@@H:2]1/C=N/C(=C)C
broken C3–H4; formed C1–H4, C2–C3
barrier 254 ± 3 kJ/mol; reaction energy +35 ± 3 kJ/mol

C=C[CH2:2]/C=[CH:1]/C=N/C(=C)C>>C=C/[CH:2]=C/[CH2:1]/C=N/C(=C)C
broken C2–H3; formed C1–H3
barrier 330 ± 3 kJ/mol; reaction energy -1 ± 3 kJ/mol

Cl[CH2:2]/C=C\C=[NH:1]>>Cl/[CH:2]=C/C=C\[NH2:1]
broken C2–H3; formed N1–H3
barrier 117 ± 2 kJ/mol; reaction energy -8 ± 2 kJ/mol

N=C/[CH:1]=C\[CH2:2][Cl:3]>>N=C[CH:1](C=[CH2:2])[Cl:3]
broken C2–Cl3; formed C1–Cl3
barrier 231 ± 9 kJ/mol; reaction energy +10 ± 2 kJ/mol

ClC/[CH:1]=C\C=[NH:2]>>ClC[CH:1]1C=C[NH:2]1
formed C1–N2
barrier 231 ± 2 kJ/mol; reaction energy +73 ± 2 kJ/mol

N=[CH:1]/C=C\[CH2:2][Cl:3]>>N=[C:1]=CC=[CH2:2].[ClH:3]
broken C1–H4, C2–Cl3; formed Cl3–H4
barrier 255 ± 2 kJ/mol; reaction energy +88 ± 2 kJ/mol

N=C/[CH:2]=[CH:1]\[CH2:3][Cl:4]>>N=C[C@@H:2]1[C@H:1]([Cl:4])[CH2:3]1
broken C3–Cl4; formed C1–Cl4, C2–C3
barrier 258 ± 9 kJ/mol; reaction energy +33 ± 2 kJ/mol

C(/C=C\[CH2:2][Cl:3])=[NH:1]>>C(/C=C\[NH:1][Cl:3])=[CH2:2]
broken C2–Cl3; formed N1–Cl3
barrier 274 ± 9 kJ/mol; reaction energy +115 ± 2 kJ/mol

F[C:2](F)(/N=C\C=[CH:1]\CCl)[F:3]>>F[C:2](F)=N/C=C\[CH:1](CCl)[F:3]
broken C2–F3; formed C1–F3
barrier 219 ± 3 kJ/mol; reaction energy +41 ± 3 kJ/mol

OB(O)/[N:2]=C/C=[CH2:1]>>OB(O)[N:2]1C=C[CH2:1]1
formed C1–N2
barrier 208 ± 2 kJ/mol; reaction energy +57 ± 2 kJ/mol

C=C/[CH:1]=[N:2]/[B:3](O)O>>C=C[C:1]#[N:2].O[BH:3]O
broken C1–H4, N2–B3; formed B3–H4
barrier 275 ± 2 kJ/mol; reaction energy +119 ± 2 kJ/mol

C=[CH:1]/C=[N:2]/B(O)O>>C=[C:1]=C[NH:2]B(O)O
broken C1–H3; formed N2–H3
barrier 286 ± 2 kJ/mol; reaction energy +33 ± 2 kJ/mol

C[O:3][C:2](=O)/N=C\C=[CH2:1]>>C[O:3][CH2:1]/C=C\N=[C:2]=O
broken C2–O3; formed C1–O3
barrier 188 ± 2 kJ/mol; reaction energy +25 ± 2 kJ/mol

COC(/N=[CH:2]\C=[CH2:1])=[O:3]>>CO/C(=N/[CH:2]1C=[CH:1]1)[OH:3]
broken C1–H4; formed C1–C2, O3–H4
barrier 304 ± 2 kJ/mol; reaction energy +201 ± 2 kJ/mol

F/[CH:1]=C/C=N\[NH2:2]>>F[CH2:1]/C=C\N=[NH:2]
broken N2–H3; formed C1–H3
barrier 134 ± 2 kJ/mol; reaction energy +24 ± 2 kJ/mol

Cc1ccc(/C=C\[CH:1]=N/[CH:2]2[CH2:3][O:4]2)cc1>>Cc1ccc(/C=C\[CH2:1]/N=[CH:2]\[CH:3]=[O:4])cc1
broken C2–O4, C3–H5; formed C1–H5
barrier 170 ± 4 kJ/mol; reaction energy -54 ± 4 kJ/mol

Cc1ccc(/C=C\C=N/[CH:1]2[CH2:2][O:3]2)cc1>>Cc1ccc(/C=C\C=N/[C:1]([CH3:2])=[O:3])cc1
broken C1–H4, C2–O3; formed C2–H4
barrier 263 ± 9 kJ/mol; reaction energy -150 ± 4 kJ/mol